[3,3] sigmatropic shift: 6 computed examples (electronic energies, gas phase; from a machine-learned potential, ±0.6 kcal/mol)

reaction energy, barrier in kcal/mol
- C=C(C)C(NC)OC#N → CN/C=C(\C)CN=C=O: -20.9, 4.4
- C=CC#COC(=S)C#CC → C=CC(=C=O)C(C)=C=C=S: -40.3, 22.7
- C=C1C(=O)CC1(C)C(C)=C=O → C=c1oc(=O)c(C)c(C)c1=C: -30.9, 38.9
- C=CCNC(=S)CC → C=CCSC(=N)CC: 6.2, 41.0
- C=C(C)[C@H](C)NC1=N[C@H]1S → C/C=C(\C)CN1C(=N)C1S: 6.1, 43.5
- C=CSSC(=O)OC → COC(=S)OCC=S: 18.6, 44.4